Easiest reactions found, calculated (electronic energies, gas phase; products apart)

{
 "reactant": "CP1CCC1(O)O",
 "reactions_ev": [
  {
   "product": "CP1CCC1=O.O",
   "barrier": 1.89,
   "reaction_energy": 0.25,
   "error": 0.02,
   "type": "loss of water"
  },
  {
   "product": "CPCCC(=O)O",
   "barrier": 2.2,
   "reaction_energy": -0.93,
   "error": 0.09
  },
  {
   "product": "CCP(C)C(=O)O",
   "barrier": 2.92,
   "reaction_energy": -1.0,
   "error": 0.02
  },
  {
   "product": "CP1CC=C1O.O",
   "barrier": 2.95,
   "reaction_energy": 0.74,
   "error": 0.02,
   "type": "loss of water"
  },
  {
   "product": "C=C.CP=C(O)O",
   "barrier": 3.0,
   "reaction_energy": 1.22,
   "error": 0.09,
   "type": "retro-[2+2] cycloaddition"
  }
 ]
}